Computed reactions, easiest found (gas phase, electronic energies; products apart)

**CBCC(S)CC**
→ C=CCC.CBS: ΔE 3 ± 2 kJ/mol   barrier 88 ± 2 kJ/mol
→ CCC1CB(C)S1.[H][H]: ΔE -5 ± 2 kJ/mol   barrier 103 ± 2 kJ/mol
→ CBSC(C)CC: ΔE -98 ± 2 kJ/mol   barrier 199 ± 2 kJ/mol
→ CB/C=C/CC.S: ΔE 69 ± 2 kJ/mol   barrier 252 ± 2 kJ/mol

---

**O=C1O[C@H](F)[C@@H]1F**
→ F/C=C\F.O=C=O: ΔE -44 ± 2 kJ/mol   barrier 199 ± 2 kJ/mol
→ O=C=CF.O=CF: ΔE 124 ± 2 kJ/mol   barrier 203 ± 2 kJ/mol
→ O=CC(F)C(=O)F: ΔE -24 ± 2 kJ/mol   barrier 214 ± 2 kJ/mol
→ O=C(F)[C@@H]1O[C@@H]1F: ΔE 30 ± 2 kJ/mol   barrier 286 ± 2 kJ/mol
→ O=C=C(F)C(O)F: ΔE 91 ± 2 kJ/mol   barrier 331 ± 2 kJ/mol

---

**C#COC(Br)CC**
→ C/C=C/Br.C=C=O: ΔE -66 ± 2 kJ/mol   barrier 150 ± 2 kJ/mol
→ Br.C#CO/C=C/C: ΔE 86 ± 2 kJ/mol   barrier 210 ± 2 kJ/mol

---

**CN(CC(N)=S)OCO**
→ CN(CC(=N)S)OCO: ΔE 52 ± 3 kJ/mol   barrier 167 ± 3 kJ/mol
→ C=O.CN(O)CC(N)=S: ΔE 82 ± 3 kJ/mol   barrier 216 ± 3 kJ/mol
→ CN(/C=C(\N)S)OCO: ΔE 71 ± 3 kJ/mol   barrier 226 ± 3 kJ/mol
→ C=NC.NC(=S)OCO: ΔE -58 ± 3 kJ/mol   barrier 253 ± 9 kJ/mol

---

**C=C(C)C1(Cl)CC=C1O**
→ C=C/C(O)=C(/Cl)C(=C)C: ΔE -40 ± 3 kJ/mol   barrier 148 ± 3 kJ/mol
→ CC(C)=C(Cl)CC=C=O: ΔE -46 ± 3 kJ/mol   barrier 199 ± 3 kJ/mol
→ C=C(C)C1=C(O)C=C1.Cl: ΔE 201 ± 3 kJ/mol   barrier 264 ± 9 kJ/mol
→ C=C(C)C(Cl)CC=C=O: ΔE -44 ± 3 kJ/mol   barrier 322 ± 3 kJ/mol

---

**CNNC1=CC(C)N1**
→ C=N.CC1CC(=N)N1: ΔE -87 ± 2 kJ/mol   barrier 154 ± 3 kJ/mol
→ CN[N-]C1=CC(C)[NH2+]1: ΔE 118 ± 2 kJ/mol   barrier 255 ± 2 kJ/mol
→ CNNC1=NC(C)C1: ΔE -68 ± 2 kJ/mol   barrier 315 ± 2 kJ/mol